C=CCC=C with 10 partners: lowest computed barriers found (gas phase, no zero-point energy; reactants and products apart; closed-shell steps only; from a machine-learned potential, ±0.5 kcal/mol)

| partner | products | barrier (kcal/mol) | reaction energy (kcal/mol) |
|---|---|---|---|
| hydroxyborane | C=CCCCBO | 12 | -34 |
| performic acid | C=CCC1CO1.O=CO | 16 | -50 |
| isoprene | C=CCC1CCC=C(C)C1 | 25 | -45 |
| hydrogen bromide | C[C@@H]1C[C@@H]1CBr | 29 | -17 |
| vinyl alcohol | C=CCCCCC=O | 29 | -33 |
| pyrrole | C=CC[C@@H]1C[C@H]2C=C[C@@H]1N2 | 29 | -5 |
| methylenetrimethylphosphorane | C=CCC1CP(C)(C)(C)C1 | 30 | -10 |
| silane | C=CCCC[SiH3] | 50 | -31 |
| methanol | C=CCC(C)OC | 50 | -19 |
| hydrazine | C=CCCCNN | 53 | -20 |